Easiest reactions found, calculated (gas phase, no zero-point energy; products apart; closed-shell steps only; from a machine-learned potential)

C#CCN=C(C)C

| product | reaction energy (kJ/mol) | barrier (kJ/mol) |
|---|---|---|
| C=C(C)N1CC1=C | +37 ± 2 | 235 ± 2 |
| C#CCNC(=C)C | +11 ± 2 | 276 ± 2 |
| CC1(C)C=CC=N1 | -162 ± 2 | 280 ± 2 |
| C=C/C=N\C(=C)C | -68 ± 2 | 289 ± 2 |

COC(Cl)C=O

| product | reaction energy (kJ/mol) | barrier (kJ/mol) |
|---|---|---|
| CO[C@H]1O[C@@H]1Cl | +72 ± 2 | 181 ± 2 |
| COC=C=O.Cl | +122 ± 2 | 244 ± 9 |
| C=O.O/C=C/Cl | +89 ± 2 | 265 ± 2 |
| CO/C(Cl)=C/O | +31 ± 2 | 312 ± 2 |
| CC(C=O)OCl | +128 ± 2 | 418 ± 2 |